Calculated barriers (gas phase, electronic energies; relative to separate molecules; closed-shell steps only; machine-learned potential, ±3 kJ/mol)

Reactant: C=C(C)/C=N\Cl.N/C(=C/F)CS
Product: C/C(=C\[N-]Cl)CC(F)C(=[NH2+])CS
Barrier: 85 kJ/mol

Reactant: C=C(C)/C=N\Cl.N/C(=C/F)CS
Product: C=C(C)[C@@H](NCl)[C@H](F)C(=N)CS
Barrier: 88 kJ/mol

Reactant: C=C(C)/C=N\Cl.N/C(=C/F)CS
Product: C=C(C)C(NCl)SC/C(N)=C\F
Barrier: 165 kJ/mol

* * *

Reactant: C[C@@H](O)[C@@H](CO)N(C)C
Product: C=CC(CO)N(C)C.O
Barrier: 302 kJ/mol

Reactant: C[C@@H](O)[C@@H](CO)N(C)C
Product: C/C=C(\CO)N(C)C.O
Barrier: 302 kJ/mol

Reactant: C[C@@H](O)[C@@H](CO)N(C)C
Product: CC=O.CN(C)CCO
Barrier: 378 kJ/mol

Reactant: C[C@@H](O)[C@@H](CO)N(C)C
Product: C=O.CC(O)CN(C)C
Barrier: 387 kJ/mol

* * *

Reactant: C=NNSC.NCN/N=C\Cl
Product: CSNNCNCN/N=C\Cl
Barrier: 209 kJ/mol

* * *

Reactant: C#CCN(C)N.O/C=C(\O)CF
Product: CN(N)C/C=C/C(O)(C=O)CF
Barrier: 121 kJ/mol

Reactant: C#CCN(C)N.O/C=C(\O)CF
Product: CN(N)C/C=C/O/C(=C\O)CF
Barrier: 236 kJ/mol